Calculated barriers (electronic energies, gas phase; relative to separate molecules; closed-shell steps only)

**C=C(C)[C@@H]1C[C@H](O)[C@H]1Cl**
- C=C(C)C1=CC(O)C1.Cl: barrier 65.9 ± 0.6 kcal/mol
- C=C(C)[C@@H]1C=C[C@H]1Cl.O: barrier 79.0 ± 0.6 kcal/mol
- C=C(C)[C@H](C)[C@H](Cl)C=O: barrier 79.5 ± 0.6 kcal/mol
- C=C(C)C(CCl)CC=O: barrier 80.2 ± 0.6 kcal/mol
- C[C@@H]1CO[C@H]2C[C@@H]1[C@@H]2Cl: barrier 92.2 ± 0.6 kcal/mol

* * *

**COC1=C=CC(O)CO1**
- C#CC(=O)OC.C=CO: barrier 32.9 ± 0.4 kcal/mol
- C=O.COC#C/C=C\O: barrier 42.1 ± 0.4 kcal/mol
- C=O.COC#C/C=C/O: barrier 46.2 ± 0.4 kcal/mol
- COC(=C=CC=O)OC: barrier 82.2 ± 0.4 kcal/mol

* * *

**OC1=COC(O)(N=S)OC1**
- O=CC1(O)COC(O)=NS1: barrier 10.1 ± 2.1 kcal/mol
- O[C@@]12OCC(=[OH+])[C@@H](O1)N2[S-]: barrier 23.3 ± 2.1 kcal/mol
- O=CC(O)COC(=O)N=S: barrier 42.6 ± 2.1 kcal/mol
- O=C(N=S)O/C=C(/O)CO: barrier 46.7 ± 2.1 kcal/mol

* * *

**CCC(N)(O)CS**
- CCC(=O)CS.N: barrier 40.6 ± 0.5 kcal/mol
- CCC(=N)CS.O: barrier 56.4 ± 0.5 kcal/mol
- CC/C(O)=C/S.N: barrier 63.7 ± 0.5 kcal/mol
- CCC(N)=O.CS: barrier 69.8 ± 0.5 kcal/mol
- C/C=C(\O)CS.N: barrier 79.7 ± 0.5 kcal/mol
- CC.NC(=O)CS: barrier 80.3 ± 0.5 kcal/mol

* * *

**C=C1C[C@@]2(N)O[C@@H]1S[C@]2(C)S**
- C=C1C[C@](N)(C(C)=S)O[C@@H]1S: barrier 39.7 ± 0.8 kcal/mol
- C=C1CC(=N)[C@@](C)(S)S[C@H]1O: barrier 55.3 ± 0.8 kcal/mol
- C=C1C[C@](N)(C(=C)S)O[C@@H]1S: barrier 71.6 ± 0.8 kcal/mol

* * *

**CC(N)C(F)(Cl)Cl**
- C/C(N)=C(\F)Cl.Cl: barrier 62.1 ± 0.5 kcal/mol
- C[C@@H]1N[C@]1(F)Cl.Cl: barrier 64.9 ± 0.6 kcal/mol
- CC(N)=C(Cl)Cl.F: barrier 73.4 ± 0.5 kcal/mol
- C[C@@](F)(Cl)[C@H](N)Cl: barrier 75.2 ± 0.5 kcal/mol
- CC1NC1(Cl)Cl.F: barrier 75.5 ± 0.5 kcal/mol
- C=CC(F)(Cl)Cl.N: barrier 75.6 ± 0.5 kcal/mol
- CC(F)C(N)(Cl)Cl: barrier 79.2 ± 0.5 kcal/mol

* * *

**C#C[SiH3].CNC(N)SN**
- C#C[SiH2]NC(NC)SN.[H][H]: barrier 44.2 ± 0.6 kcal/mol
- CNC(N)/C=C(/[SiH3])SN: barrier 65.1 ± 0.7 kcal/mol
- CN(/C=C\[SiH3])C(N)SN: barrier 81.3 ± 0.6 kcal/mol

* * *

**N#CC[C@@H](N)[C@H]1C(=O)[C@H]1Cl**
- Cl.N#CCC1C=CC(=O)N1: barrier 20.2 ± 0.7 kcal/mol

* * *

**NC1=C(N=C=C=O)CC1**
- N=C1CC/C1=N/C=C=O: barrier 8.8 ± 0.6 kcal/mol
- C=C(N)C1=[N+]=C=C([O-])C1: barrier 45.0 ± 0.6 kcal/mol
- N[C@@]12C[C@H]1/C2=N\C=C=O: barrier 49.8 ± 2.1 kcal/mol

* * *

**N#CC1=[N+](P[O-])CC1**
- N#CC1CCN1P=O: barrier 11.6 ± 0.6 kcal/mol
- N#CC1=CCN1PO: barrier 19.6 ± 0.6 kcal/mol

* * *

**CCC[C@@H](C)[C@H](C)C(C)=O**
- C/C=C(/C)O.C=CCCC: barrier 61.3 ± 0.4 kcal/mol

* * *

**C=C1N=CC(C)O1**
- C=C=NCC(C)=O: barrier 57.2 ± 0.5 kcal/mol
- C=C/C=N\C(C)=O: barrier 65.4 ± 0.5 kcal/mol
- C=C=NC(C)C=O: barrier 65.7 ± 0.5 kcal/mol
- Cc1cnc(C)o1: barrier 69.2 ± 0.5 kcal/mol
- C=C/C=N\C(=C)O: barrier 71.4 ± 0.5 kcal/mol